Isomers by computed energy, kcal/mol (gas phase, electronic energies; best shapes found; ±0.6 kcal/mol)

FC(F)C1C=COC=C1 < O=C[C@@H]1C=C[C@@H]1C(F)F < C#CC(CC=O)C(F)F < FC(F)C1C=CO[C]C1
0, 18, 24, 53

CC1CC=C1C(=O)ON < NOC(O)=C1CC=CC1 < NOC(=O)[C@@]12CC[C@@H]1C2
0, 3, 4

O=CC(CCCO)N=O < O=CCCCCON=O < O=NOCCC/C=C\O
0, 2, 7

NSN(C=S)/C=N/C=S < N/[S+]=N/C=C/N=C\S[S-] < NSN1[C@@H]2N=CSS[C@H]21
0, 11, 42

O=C(O)/C=C\NCO < O=C(O)/C=C/NCO < O=C(O)C/C=N/CO < OC/N=C/C=C(O)O < O/C=N\C1CC1(O)O
0, 3, 9, 19, 37

C=CCC1=CCCC1=O < CC(C)C1=CC=CC1=O < C[C@@H]1C[C@@]12C=CCC2=O
0, 4, 7

O=P(O)(O)OCCCCC(F)(F)F < O=P([O-])(O)[OH+]CCCCC(F)(F)F < O=P([O-])([OH2+])OCCCCC(F)(F)F < O[PH]1(O)OCCC(CC(F)(F)F)O1
0, 31, 34, 46

C=NCC(F)F < C=NC(F)CF < FCN1CC1F < C=[NH+][CH-]C(F)F
0, 4, 16, 29

COCC1COC(C)=[NH+]1 < COC/C(C)=[NH+]\C(C)=O < COCC1C[NH+]1C(C)=O
0, 11, 27

CO/C=N/CS(C)=O < [CH2-][S+]1CNC(OC)O1 < CO/C=N/[CH-][S+](C)O < [CH2-][S+](O)C/N=C/OC < COC1N[CH-][S+](C)O1
0, 24, 28, 29, 37